Computed reactions, easiest found (electronic energies, gas phase; products apart; machine-learned potential, ±0.6 kcal/mol)

From COC(Cl)/C=C(\C)F

| product | barrier (kcal/mol) | reaction energy (kcal/mol) |
|---|---|---|
| C=C(F)/C=C/OC.Cl | 30.9 | +15.3 |
| CO/C=C\C(C)(F)Cl | 35.0 | +1.3 |
| COC=C=C(C)F.Cl | 47.5 | +36.3 |
| CO[C@H]1[C@H](Cl)[C@@]1(C)F | 50.7 | +16.4 |
| C=O.CC(F)/C=C/Cl | 56.5 | +15.3 |
| C=C(F)/C=C/Cl.CO | 66.7 | +19.3 |
| CC#CC(Cl)OC.F | 77.1 | +28.8 |


From C=C(C(=S)C(=O)P)C(C)N=N

| product | barrier (kcal/mol) | reaction energy (kcal/mol) |
|---|---|---|
| C/C=C(/C)C(=S)C(=O)P.N#N | 13.9 | -54.0 |


From C=CC(=C=C=NC)OC

| product | barrier (kcal/mol) | reaction energy (kcal/mol) |
|---|---|---|
| CN=C=C1CC=C1OC | 40.2 | +2.3 |
| C=CC#C/C=N\C.C=O | 52.0 | +13.2 |
| C=CC(=O)C#CN(C)C | 80.7 | -8.8 |